[4+2] cycloaddition, calculated (electronic energies, gas phase; relative to separate molecules; ±0.8 kcal/mol)

(barrier, reaction energy; kcal/mol)
CC#C/N=C/P.N#CC(Br)Br → CC1=C=NC(P)C(C(Br)Br)=N1: 27.4, -4.5
CC1=CC=CC1.S=C1SC1Cl → C[C@]12C=C[C@H](C1)[C@@]1(S[C@@H]1Cl)S2: 8.4, -33.0
CC1=CC=CC1.S=C1SC1Cl → C[C@]12C=C[C@H](C1)S[C@]21S[C@H]1Cl: 7.9, -30.8
C=C(S)C1=CC1.ClC1C=CC=C1 → SC1=C2C[C@H]2[C@@H]2C=C[C@H](Cl)[C@@H]2C1: 19.6, -46.8
CC#C/N=C/P.N#CC(Br)Br → CC1=C=NC(P)N=C1C(Br)Br: 24.9, -9.7
ClOC1=CC1.OC=C=C=CP → O[C@H]1C#C[C@@H](P)[C@H]2C[C@@]12OCl: 20.1, -41.2
C#CC(=O)C=C.O=NC1=CC1 → C#CC(=O)[C@H]1CON=C2C[C@H]21: 11.0, -52.0
C#CC(=O)C=C.O=NC1=CC1 → C=CC(=O)C1=CC2CC2=NO1: 14.3, -75.4
C#CC(=O)C=C.O=NC1=CC1 → C#C[C@]1(C=C)ON=C2C[C@H]2O1: 12.1, -30.8
C#C/N=C/SC.CC[SiH2]C=S → CC[SiH2][C@H]1SC=C=N[C@H]1SC: 12.0, -23.9